Lowest calculated barriers found (gas phase, no zero-point energy; reactants and products apart; closed-shell steps only; from a machine-learned potential)

CC(=O)C(O)C(=O)CN

| product | barrier (kJ/mol) | reaction energy (kJ/mol) | kind |
|---|---|---|---|
| C[C@]1(O)NCC(=O)[C@H]1O | 147 ± 3 | -21 ± 3 |  |
| C[C@]1(O)NCC(=O)[C@@H]1O | 160 ± 3 | -4 ± 3 |  |
| C[C@@]1(O)[C@@H](N)C(=O)[C@H]1O | 229 ± 3 | 67 ± 3 |  |
| C=C=O.NC/C(O)=C\O | 235 ± 3 | 173 ± 3 | loss of ketene |
| C=C=O.NC/C(O)=C/O | 246 ± 3 | 152 ± 3 | loss of ketene |
| C=C1O[C@](O)(CN)[C@@H]1O | 248 ± 3 | 91 ± 3 |  |
| C=C1O[C@](O)(CN)[C@H]1O | 268 ± 3 | 95 ± 3 |  |
| C/C(O)=C(\O)C(=O)CN | 272 ± 3 | -6 ± 3 | [1,3] hydrogen shift |
| CC(=O)/C(O)=C(\O)CN | 283 ± 3 | -8 ± 3 | [1,3] hydrogen shift |
| C=C(O)C(O)C(=O)CN | 299 ± 3 | 44 ± 3 | [1,3] hydrogen shift |
| CC(=O)C(O)/C(O)=C\N | 302 ± 3 | 49 ± 3 | [1,3] hydrogen shift |
| CC(=O)C=O.CN.[C-]#[O+] | 336 ± 3 | 112 ± 3 |  |
| CC(=O)C=O.NCC=O | 442 ± 3 | 106 ± 3 |  |


CC(=O)C(N)O

| product | barrier (kJ/mol) | reaction energy (kJ/mol) | kind |
|---|---|---|---|
| CC(=O)C=O.N | 169 ± 2 | 67 ± 2 | loss of ammonia |
| CC(O)C(N)=O | 181 ± 2 | -54 ± 2 |  |
| C=C([O-])C=[NH2+].O | 240 ± 2 | 165 ± 2 | loss of water |
| CC(=O)C=N.O | 248 ± 2 | 65 ± 2 | loss of water |
| C[C@]1(O)N[C@@H]1O | 282 ± 2 | 107 ± 2 |  |
| C=C(O)C(N)O | 328 ± 2 | 56 ± 2 | [1,3] hydrogen shift |
| C/C(O)=C(\N)O | 332 ± 2 | 47 ± 2 | [1,3] hydrogen shift |


CC(=O)C(O)c1ccc(N)cc1

| product | barrier (kJ/mol) | reaction energy (kJ/mol) | kind |
|---|---|---|---|
| C.Nc1ccc(C=O)cc1.[C-]#[O+] | 297 ± 4 | 59 ± 4 |  |
| C/C(O)=C(\O)c1ccc(N)cc1 | 307 ± 4 | 44 ± 4 | [1,3] hydrogen shift |
| CC(=O)C(O)C1=CCC(=N)C=C1 | 338 ± 4 | 112 ± 4 | hydrogen shift |


CC#CC(O)C(=O)CC=O

| product | barrier (kJ/mol) | reaction energy (kJ/mol) | kind |
|---|---|---|---|
| CC#C[C@H]1O[C@@H](O)CC1=O | 164 ± 2 | -26 ± 2 |  |
| CC=C=CO.O=C=CC=O | 224 ± 2 | 94 ± 2 |  |
| CC1=C=C(O)C(=O)CC1O | 226 ± 2 | 23 ± 2 |  |
| CC#CC(O)C(=O)/C=C/O | 252 ± 2 | 7 ± 2 | [1,3] hydrogen shift |


NC12CN=C1CO2

| product | barrier (kJ/mol) | reaction energy (kJ/mol) | kind |
|---|---|---|---|
| N=C1CN=C1CO | 39 ± 2 | -181 ± 2 |  |
| C=NC1=C(N)OC1 | 85 ± 2 | -152 ± 2 | ring opening |


C=C(S)C(/C=N/C)=C/N

| product | barrier (kJ/mol) | reaction energy (kJ/mol) | kind |
|---|---|---|---|
| C=C(S)/C(C=N)=C/NC | 36 ± 3 | 4 ± 3 | [1,5] hydrogen shift |
| CNC1CC(=S)/C1=C/N | 171 ± 3 | 31 ± 3 |  |
| C/N=C/C(=C\N)C(C)=S | 247 ± 3 | -44 ± 3 | [1,3] hydrogen shift |
| C=C=C(C=N)/C=N/C.S | 308 ± 3 | 168 ± 3 | loss of hydrogen sulfide |


C=C(C)[C@H](O)C(=O)[C@H](C)F

| product | barrier (kJ/mol) | reaction energy (kJ/mol) | kind |
|---|---|---|---|
| C=C(C)[C@@H]1O[C@@]1(O)[C@H](C)F | 225 ± 3 | 55 ± 3 |  |
| C=C1C[C@@](O)([C@H](C)F)[C@H]1O | 261 ± 3 | 57 ± 3 |  |
| C=CC(=O)C(O)C(=C)C.F | 269 ± 3 | 45 ± 3 | loss of hydrogen fluoride |
| C[C@H](F)C(=O)[C@H]1OC1(C)C | 290 ± 3 | 34 ± 3 |  |
| C=C(C)/C(O)=C(\O)C(C)F | 299 ± 3 | 23 ± 3 | [1,3] hydrogen shift |
| C=C(C)C(O)/C(O)=C(/C)F | 309 ± 3 | 55 ± 3 | [1,3] hydrogen shift |


CP1=CC=1[SiH3].N[C@]12CO[C@H]1C2

| product | barrier (kJ/mol) | reaction energy (kJ/mol) | kind |
|---|---|---|---|
| CP1[C@H]2O[C@H]3C[C@@]3(N)C[C@]21[SiH3] | 205 ± 3 | -243 ± 3 |  |